Calculated start, saddle point and product (gas phase, electronic energies; machine-learned potential, ±2 kJ/mol)

O=C(CO)C1COCNC1=O → O=C(CO)C1COCN=C1O ([1,3] hydrogen shift)

Reactant (Å):
O 1.0 2.1 -0.5
C 0.9 1.2 0.3
C 1.1 1.6 1.8
O 1.4 0.5 2.6
C 0.6 -0.2 -0.1
C 0.6 -0.4 -1.6
O -0.6 -0.0 -2.2
C -1.6 -0.9 -1.8
N -1.7 -0.9 -0.3
C -0.7 -0.6 0.5
O -0.9 -0.7 1.8
H 0.1 2.0 2.1
H 1.9 2.3 1.9
H 0.6 -0.1 2.6
H 1.3 -0.8 0.4
H 1.4 0.2 -2.0
H 0.8 -1.5 -1.8
H -2.5 -0.6 -2.2
H -1.4 -1.9 -2.1
H -2.6 -1.2 0.1

Transition state (Å), 187 kJ/mol above it:
O 1.1 2.1 -0.5
C 0.9 1.2 0.3
C 1.0 1.6 1.8
O 1.2 0.5 2.6
C 0.6 -0.2 -0.1
C 0.7 -0.4 -1.6
O -0.6 -0.1 -2.2
C -1.6 -0.9 -1.8
N -1.7 -1.0 -0.4
C -0.7 -0.6 0.4
O -1.1 -0.7 1.6
H 0.0 2.0 2.0
H 1.8 2.3 1.9
H 0.4 -0.1 2.6
H 1.4 -0.8 0.4
H 1.4 0.2 -2.1
H 0.9 -1.5 -1.9
H -2.5 -0.5 -2.2
H -1.4 -1.9 -2.2
H -2.1 -1.1 0.9

Product (Å), at +47 kJ/mol:
O 1.0 2.1 -0.5
C 0.8 1.2 0.3
C 0.9 1.5 1.8
O 1.3 0.5 2.6
C 0.5 -0.2 -0.1
C 0.7 -0.4 -1.6
O -0.5 -0.0 -2.3
C -1.5 -0.9 -2.0
N -1.8 -1.0 -0.5
C -0.8 -0.7 0.3
O -1.0 -0.8 1.6
H -0.0 2.0 2.1
H 1.7 2.3 1.9
H 0.5 -0.1 2.7
H 1.3 -0.8 0.4
H 1.5 0.2 -2.0
H 0.9 -1.5 -1.8
H -2.4 -0.4 -2.4
H -1.4 -1.9 -2.3
H -1.9 -1.0 1.7

Changing bonds at start, saddle and product (Å; atoms numbered as listed): N9-H20 1.01, 1.33, 2.25; O11-H20 2.42, 1.33, 0.97


CCC(=O)O → CC=C(O)O ([1,3] hydrogen shift)

Reactant (Å):
C -0.1 0.5 1.3
C -0.2 -0.7 0.3
C -0.2 -0.2 -1.1
O -1.0 -0.4 -2.0
O 1.0 0.4 -1.4
H -0.2 0.1 2.3
H 0.9 0.9 1.2
H -0.9 1.2 1.1
H 0.6 -1.4 0.4
H -1.1 -1.2 0.4
H 0.9 0.7 -2.3

Transition state (Å), 312 kJ/mol above it:
C 0.3 0.3 1.5
C -0.1 -0.6 0.3
C -0.1 -0.1 -1.0
O -0.9 -0.8 -1.8
O 0.4 0.9 -1.5
H -0.1 -0.1 2.4
H 1.3 0.5 1.5
H -0.2 1.3 1.3
H 0.3 -1.6 0.4
H -1.2 -1.1 -0.6
H 0.1 1.1 -2.4

Product (Å), at +107 kJ/mol:
C 0.7 0.4 1.4
C 0.0 -0.5 0.4
C -0.4 -0.1 -0.8
O -1.0 -0.9 -1.7
O -0.3 1.2 -1.2
H 0.1 0.4 2.3
H 1.7 0.1 1.6
H 0.7 1.4 1.0
H -0.1 -1.6 0.6
H -1.1 -1.8 -1.4
H -0.7 1.2 -2.1

Changing bonds at start, saddle and product (Å; atoms numbered as listed): C2-H10 1.09, 1.52, 2.46; O4-H10 2.53, 1.27, 0.96